Computed reactions, easiest found (gas phase, electronic energies; reactants and products apart; closed-shell steps only; ±0.03 eV)

{
  "reactant": "N#CC1(F)CS1.N#CC1CNO1",
  "reactions_ev": [
    {
      "product": "N#CC1C[NH+](C(F)(C#N)C[S-])O1",
      "barrier": 1.94,
      "reaction_energy": 0.89
    }
  ]
}


{
  "reactant": "FCN1CCN1.NC1=NOCC1",
  "reactions_ev": [
    {
      "product": "FCN1CCN1C1=NOCC1.N",
      "barrier": 2.45,
      "reaction_energy": -0.25
    }
  ]
}


{
  "reactant": "C#C/C(=C/F)OC",
  "reactions_ev": [
    {
      "product": "C=C=C=CF.C=O",
      "barrier": 2.44,
      "reaction_energy": 0.79,
      "type": "loss of formaldehyde"
    },
    {
      "product": "C#C[C-](CF)[O+]=C",
      "barrier": 2.55,
      "reaction_energy": 1.66,
      "type": "[1,4] hydrogen shift"
    },
    {
      "product": "COC=C=C=CF",
      "barrier": 3.28,
      "reaction_energy": 0.25,
      "type": "[1,3] shift of a group"
    }
  ]
}


{
  "reactant": "C=C/C(=C\\N)S/C=C/N",
  "reactions_ev": [
    {
      "product": "C/C=C(\\C=N)S/C=C/N",
      "barrier": 1.34,
      "reaction_energy": -0.03,
      "type": "[1,5] hydrogen shift"
    },
    {
      "product": "C=C/C=C\\N.N=CC=S",
      "barrier": 3.06,
      "reaction_energy": 0.96
    }
  ]
}